Calculated reaction energies (gas phase, electronic energies; products apart; ±0.8 kcal/mol)

CCCOC(C)(O)CN(C)N

| product | reaction energy (kcal/mol) | kind |
|---|---|---|
| CC(=O)CN(C)N.CCCO | 13 |  |
| C=CC.CN(N)CC(C)(O)O | 15 | loss of propene |
| CCCO/C(C)=C/N(C)N.O | 20 | loss of water |
| C.CCCOC(=O)CN(C)N | -1 | loss of methane |
| CCCOC(C)=O.CN(C)N | 1 |  |


C=NC(C)(CNC)[SiH2]C

| product | reaction energy (kcal/mol) | kind |
|---|---|---|
| C/N=C(\C)[SiH2]C.C=NC | 20 |  |
| C[SiH2]C1(C)CN(C)CN1 | -9 |  |
| C=[NH+]C(C)(CNC)[SiH-]C | 52 | [1,3] hydrogen shift |